Isomers by computed energy, kcal/mol (gas phase, electronic energies; best shapes found; ±0.6 kcal/mol)

CN(C=O)CC(=O)O  0.0
CN(CC=O)C(=O)O  6.6
CN1CC(=O)OC1O  11.1

NC(=O)N1CCC=N1  0.0
N=C(O)N1CCC=N1  17.4
O=C1NC2CCN1N2  18.6
NC1(O)N2C=CCN21  51.3

CCC(=N)C(C)CC  0.0
CCC/C(CC)=N/C  7.9
CC[C@@]1(NC)C[C@H]1C  21.0

C=C(C)C1=C2C[C@@H]2[C@H](O)N=C1  0.0
CC(C)=C(C=N)C1=CC1C=O  6.4
CC(C)=C(/C=N\C=O)C1=CC1  10.2
CC(C)=C1C=N[C@@H](O)[C@H]2C=C12  10.6